Calculated reactions, lowest barriers found (gas phase, electronic energies; products apart; closed-shell steps only)

reaction, reaction energy, barrier (kJ/mol)
CCC(=S)ON1C=C1C -> CCC(=O)SC1(C)C=N1 | -249 ± 3 | 16 ± 3
N=C1NC1S -> N=C(N)C=S | -139 ± 2 | 114 ± 8
N=C1NC1S -> N=[C-]/[NH+]=C/S | 133 ± 2 | 180 ± 8
N=C1NC1S -> N=C1C=N1.S | 109 ± 1 | 254 ± 2
N=C1NC1S -> NC1=NC1S | -29 ± 2 | 292 ± 2
N=C1NC1S -> N=C/N=C/S | -104 ± 2 | 318 ± 8
COC(=S)C(C)(C)F -> CSC(=O)C(C)(C)F | -67 ± 2 | 206 ± 2
COC(=S)C(C)(C)F -> C=C(C)C(=S)OC.F | 53 ± 2 | 251 ± 2
COC(=S)C(C)(C)F -> C=O.CC(C)(F)C=S | 111 ± 2 | 319 ± 2
COC(=S)C(C)(C)F -> CC1(C)COC1=S.F | 46 ± 2 | 337 ± 3
COC(=S)C(C)(C)F -> COC(C)(C)C(F)=S | 51 ± 2 | 388 ± 3
COC(=S)C(C)(C)F -> CO/C(SC)=C(/C)F | 86 ± 2 | 398 ± 9
C=C(C)[C@](C)(N)[C@@H](C)C=O -> C/C=C/O.C=C(C)C(C)=N | 84 ± 3 | 143 ± 3
C=C(C)[C@](C)(N)[C@@H](C)C=O -> C/C=C/OC/C(C)=C(/C)N | 47 ± 3 | 174 ± 3
C=C(C)[C@](C)(N)[C@@H](C)C=O -> C=C1COC[C@H](C)[C@@]1(C)N | -4 ± 3 | 253 ± 3
C=C(C)[C@](C)(N)[C@@H](C)C=O -> CC1=COC(C)(C)C1(C)N | -38 ± 3 | 254 ± 3
C=C(C)[C@](C)(N)[C@@H](C)C=O -> CC(C)=C(C)N.CC=C=O | 78 ± 3 | 289 ± 3
C=C(C)[C@](C)(N)[C@@H](C)C=O -> C[C@@H](C=O)[C@@]1(C)NC1(C)C | 29 ± 3 | 312 ± 3
C=C(C)N(C)CC(Cl)CC -> C=C(C)N(C)/C=C/CC.Cl | 60 ± 3 | 235 ± 3
C=C(C)N(C)CC(Cl)CC -> C=C([CH2-])[NH+](C)CC(Cl)CC | 222 ± 3 | 305 ± 3
C=C(C)N(C)CC(Cl)CC -> C/C=C/Cl.C=C(C)N(C)C | 107 ± 3 | 336 ± 9
C/N=C/NN -> CN/C=N/N | -1 ± 1 | 212 ± 2
C/N=C/NN -> CN=C=NN.[H][H] | 166 ± 2 | 390 ± 2
C/N=C/NN -> C=N/C=N\N.[H][H] | 135 ± 1 | 427 ± 2